Computed reactions, easiest found (gas phase, no zero-point energy; reactants and products apart; closed-shell steps only; from a machine-learned potential)

{"reactant": "C=C=S", "reactions_kcal_mol": [{"product": "C#CS", "barrier": 62.6, "reaction_energy": 15.7, "error": 0.2}, {"product": "C1=CS1", "barrier": 70.5, "reaction_energy": 32.6, "error": 2.0}]}
{"reactant": "CC[C@]12CC[C@@]1(F)P2", "reactions_kcal_mol": [{"product": "CCC1(F)CCC1=P", "barrier": 56.0, "reaction_energy": -5.1, "error": 2.1}, {"product": "CCC1=C(PF)CC1", "barrier": 57.3, "reaction_energy": -22.1, "error": 2.1}, {"product": "C=C(F)PC(=C)CC", "barrier": 57.5, "reaction_energy": -4.3, "error": 2.1}, {"product": "CCC1=CCC1(F)P", "barrier": 61.5, "reaction_energy": 1.8, "error": 0.6}, {"product": "CCC1(P)CC=C1F", "barrier": 61.6, "reaction_energy": 2.3, "error": 0.6}, {"product": "CCC1=PC1(F)CC", "barrier": 65.7, "reaction_energy": -5.7, "error": 2.1}, {"product": "CCC12CCC1=P2.F", "barrier": 69.3, "reaction_energy": 41.5, "error": 0.6, "type": "loss of hydrogen fluoride"}]}
{"reactant": "BC(=C=O)OC.CBC1=C(O)S1", "reactions_kcal_mol": [{"product": "BC(C=O)(OC)B(C)C1=C(O)S1", "barrier": 13.6, "reaction_energy": -27.7, "error": 0.9, "type": "addition"}]}
{"reactant": "CC1(C)NC(=N)S1", "reactions_kcal_mol": [{"product": "CC(C)=[NH+]C(=N)[S-]", "barrier": 30.9, "reaction_energy": 12.6, "error": 0.5, "type": "ring opening"}, {"product": "CC(C)=S.N=C=N", "barrier": 45.0, "reaction_energy": 20.8, "error": 0.5, "type": "retro-[2+2] cycloaddition"}, {"product": "CC(C)(N)SC#N", "barrier": 76.8, "reaction_energy": -4.2, "error": 0.5}]}
{"reactant": "C#C/N=C(/C)F.O[C@H]1C[C@@H]1S", "reactions_kcal_mol": [{"product": "C[C@@H](F)N=C=CS[C@H]1C[C@@H]1O", "barrier": 36.9, "reaction_energy": -28.1, "error": 0.8, "type": "addition"}, {"product": "C[C-](F)[N+]#CCS[C@H]1C[C@@H]1O", "barrier": 37.1, "reaction_energy": -4.3, "error": 2.1, "type": "addition"}, {"product": "C[C@H](F)N=C=CS[C@H]1C[C@@H]1O", "barrier": 38.6, "reaction_energy": -29.3, "error": 0.8, "type": "addition"}, {"product": "C[C-](F)[N+]#CCO[C@H]1C[C@@H]1S", "barrier": 53.1, "reaction_energy": 4.2, "error": 0.8, "type": "addition"}, {"product": "C/C(F)=N/C1=CC[C@H](S)[C@H]1O", "barrier": 62.6, "reaction_energy": -71.0, "error": 2.1}]}
{"reactant": "CCC([SiH3])=S.OC1CON1S", "reactions_kcal_mol": [{"product": "CCC([SiH3])(S)[N+]1([S-])OCC1O", "barrier": 7.1, "reaction_energy": -17.3, "error": 0.8, "type": "addition"}, {"product": "CC[C@H]([SiH3])SO[C@H]1CON1S", "barrier": 52.8, "reaction_energy": -2.1, "error": 0.8, "type": "addition"}]}
{"reactant": "C=C/C=C(/C)F", "reactions_kcal_mol": [{"product": "CC1(F)C=CC1", "barrier": 54.6, "reaction_energy": 10.9, "error": 0.5, "type": "ring closure (ring of 4)"}, {"product": "C=C(F)/C=C\\C", "barrier": 70.6, "reaction_energy": 3.6, "error": 0.4, "type": "[1,5] hydrogen shift"}, {"product": "C=C=CC=C.F", "barrier": 73.5, "reaction_energy": 29.2, "error": 0.4, "type": "loss of hydrogen fluoride"}, {"product": "C=C=CC(=C)F.[H][H]", "barrier": 102.0, "reaction_energy": 51.2, "error": 0.5, "type": "loss of hydrogen"}, {"product": "C#C.C=C(C)F", "barrier": 116.3, "reaction_energy": 42.9, "error": 0.4, "type": "loss of acetylene"}]}
{"reactant": "CNC1[BH2-][N+](P(C)C)=C1CO", "reactions_kcal_mol": [{"product": "C/[NH+]=C\\[BH2-]N(C1CO1)P(C)C", "barrier": 61.0, "reaction_energy": 15.3, "error": 0.8}]}